Computed reactant, transition state and product (gas phase, no zero-point energy; from a machine-learned potential, ±0.6 kcal/mol)

N#CC1(C(F)F)CO1 → N#CC(CO)=C(F)F

11
reactant, positions in Å
N -2.342 -0.307 -1.542
C -1.396 -0.105 -0.911
C -0.214 0.135 -0.103
C 1.015 -0.644 -0.491
F 1.310 -0.426 -1.787
F 0.779 -1.965 -0.337
C -0.355 0.589 1.283
O 0.045 1.486 0.246
H 1.867 -0.351 0.121
H -1.350 0.751 1.673
H 0.418 0.331 1.994

11
transition state, 76.2 kcal/mol above the reactant
N -2.213 0.323 -1.849
C -1.367 0.116 -1.085
C -0.382 -0.256 -0.138
C 0.913 -0.767 -0.502
F 1.132 -1.059 -1.781
F 1.422 -1.734 0.279
C -0.323 0.388 1.201
O 0.411 1.410 0.546
H 1.216 0.502 -0.052
H -1.271 0.748 1.587
H 0.237 -0.176 1.942

11
product, -11.0 kcal/mol relative to the reactant
N -1.926 0.604 -2.027
C -1.165 0.191 -1.258
C -0.248 -0.291 -0.278
C 0.517 -1.339 -0.580
F 0.492 -1.983 -1.712
F 1.399 -1.862 0.233
C -0.154 0.413 1.051
O 0.322 1.735 0.922
H 1.221 1.706 0.584
H -1.147 0.499 1.483
H 0.464 -0.178 1.728

Bond lengths, start to saddle to product (Å; atoms in order): C3-O8 1.42, 1.97, 2.42; C4-H9 1.09, 1.38, 3.34; O8-H9 2.59, 1.35, 0.96


C[C@]1(O)NCO[C@H](Cl)N1 → CC1=NCOC(Cl)N1.O (loss of water)

18
reactant, positions in Å
C -0.180 1.043 -1.756
C 0.272 0.153 -0.614
O 1.692 -0.021 -0.660
N -0.283 -1.188 -0.719
C -0.856 -1.641 0.514
O 0.008 -1.357 1.624
C 0.159 -0.009 1.812
Cl -0.931 0.615 3.148
N -0.201 0.710 0.629
H 0.117 0.590 -2.698
H -1.262 1.140 -1.733
H 0.268 2.036 -1.678
H 2.096 0.821 -0.885
H 0.462 -1.805 -1.010
H -0.968 -2.719 0.494
H -1.819 -1.164 0.686
H 1.157 0.168 2.201
H -0.062 1.704 0.719

18
transition state, 39.9 kcal/mol above the reactant
C -0.195 1.173 -1.714
C -0.183 0.294 -0.516
O 1.763 -0.612 -1.068
N -0.490 -1.013 -0.612
C -0.782 -1.634 0.648
O 0.130 -1.211 1.668
C 0.058 0.118 1.895
Cl -1.257 0.550 3.092
N -0.197 0.865 0.689
H 0.024 0.573 -2.588
H -1.191 1.615 -1.809
H 0.549 1.959 -1.621
H 2.590 -0.464 -1.531
H 0.404 -1.359 -1.112
H -0.666 -2.706 0.569
H -1.794 -1.376 0.964
H 0.978 0.442 2.368
H -0.071 1.862 0.746

18
product, -7.0 kcal/mol relative to the reactant
C 0.311 1.394 -1.317
C 0.131 0.502 -0.132
O 0.490 -1.450 -3.031
N 0.019 -0.764 -0.259
C -0.162 -1.542 0.937
O 0.245 -0.885 2.143
C -0.222 0.391 2.238
Cl -2.055 0.403 2.468
N 0.138 1.143 1.093
H 0.279 0.811 -2.231
H -0.479 2.145 -1.338
H 1.266 1.913 -1.249
H 0.123 -2.281 -3.331
H 0.282 -1.405 -2.083
H 0.460 -2.430 0.891
H -1.213 -1.828 1.024
H 0.156 0.838 3.149
H -0.100 2.120 1.097

Changing bonds at start, saddle and product (Å; atoms numbered as listed): C2-O3 1.43, 2.22, 3.51; N4-H14 1.01, 1.08, 1.95; O3-H14 2.19, 1.55, 0.97


CC(=O)c1ccc([Si](C)(C)C)o1 → C=C(O)c1ccc([Si](C)(C)C)o1 ([1,3] hydrogen shift)

26
reactant, positions in Å
C -1.135 0.021 1.983
C 0.118 0.543 1.558
C 0.251 0.236 0.230
O -0.862 -0.447 -0.181
C -1.691 -0.570 0.885
Si 1.594 0.552 -1.034
C 2.858 1.637 -0.201
C 2.337 -1.082 -1.536
C 0.824 1.392 -2.506
C -2.964 -1.276 0.685
C -3.843 -1.414 1.902
O -3.279 -1.724 -0.399
H -1.570 0.076 2.965
H 0.835 1.079 2.155
H 3.694 1.835 -0.873
H 3.260 1.163 0.695
H 2.428 2.598 0.087
H 3.105 -0.939 -2.298
H 1.574 -1.743 -1.946
H 2.796 -1.584 -0.684
H 1.555 1.536 -3.302
H 0.006 0.789 -2.902
H 0.420 2.368 -2.237
H -3.328 -1.985 2.674
H -4.077 -0.433 2.317
H -4.759 -1.922 1.620

26
transition state, 67.3 kcal/mol above the reactant
C -0.931 -0.118 2.148
C 0.318 0.352 1.670
C 0.323 0.174 0.308
O -0.867 -0.379 -0.072
C -1.619 -0.552 1.048
Si 1.593 0.528 -1.026
C 2.747 1.811 -0.322
C 2.514 -1.043 -1.422
C 0.679 1.150 -2.521
C -2.945 -1.086 0.923
C -3.993 -1.123 1.885
O -3.371 -1.580 -0.187
H -1.290 -0.150 3.162
H 1.121 0.771 2.250
H 3.529 2.059 -1.042
H 3.236 1.450 0.584
H 2.212 2.728 -0.077
H 3.257 -0.867 -2.202
H 1.832 -1.817 -1.776
H 3.033 -1.427 -0.543
H 1.368 1.343 -3.345
H -0.049 0.410 -2.858
H 0.142 2.072 -2.303
H -4.210 -2.144 2.194
H -4.047 -0.396 2.686
H -4.437 -1.463 0.494

26
product, 13.6 kcal/mol relative to the reactant
C -0.902 -0.078 2.247
C 0.315 0.451 1.732
C 0.320 0.228 0.383
O -0.848 -0.416 0.043
C -1.573 -0.588 1.175
Si 1.525 0.582 -0.997
C 2.752 1.829 -0.350
C 2.390 -0.994 -1.492
C 0.552 1.254 -2.435
C -2.873 -1.232 1.041
C -3.816 -1.195 1.989
O -3.011 -1.877 -0.150
H -1.235 -0.092 3.270
H 1.096 0.939 2.290
H 3.506 2.048 -1.107
H 3.269 1.459 0.535
H 2.258 2.765 -0.087
H 3.083 -0.811 -2.316
H 1.669 -1.743 -1.820
H 2.955 -1.413 -0.660
H 1.193 1.450 -3.296
H -0.211 0.536 -2.738
H 0.048 2.183 -2.167
H -4.752 -1.723 1.868
H -3.659 -0.632 2.894
H -3.905 -2.223 -0.197

Bond lengths, start to saddle to product (Å; atoms in order): C11-H26 1.08, 1.50, 2.42; O12-H26 2.51, 1.27, 0.96